Isomers by computed energy, kJ/mol (gas phase, no zero-point energy; best shapes found; ±2 kJ/mol)

| isomer | energy |
|---|---|
| C=C(CC)CN(C)CC | 0 |
| CC/C=C/CN(C)CC | 6 |
| CCN(C)CC1CCC1 | 30 |

---

| isomer | energy |
|---|---|
| C=CN(N)C(=O)F | 0 |
| C=CN1NC1(O)F | 153 |
| NN1[C@@H]2CO[C@@]21F | 246 |

---

| isomer | energy |
|---|---|
| C=C/C(=C\C)N=C=O | 0 |
| CC1CC=C1N=C=O | 31 |
| C=CC(C=C)=NC=O | 82 |
| CC=C=CCOC#N | 172 |

---

| isomer | energy |
|---|---|
| N/C=C\C(=O)C#CB(N)O | 0 |
| C=CNC(=C=C=O)B(N)O | 48 |
| N=CCC(=O)C#CB(N)O | 49 |